Calculated reactions, lowest barriers found (electronic energies, gas phase; reactants and products apart; closed-shell steps only)

Reactant: O=C(F)Cc1ccc(Cl)cc1
Product: F.O=C=Cc1ccc(Cl)cc1
Reaction energy: 117 ± 3 kJ/mol
Barrier: 252 ± 3 kJ/mol

Reactant: O=C(F)Cc1ccc(Cl)cc1
Product: O=C(F)/C=C1/C=CC(Cl)=CC1
Reaction energy: 105 ± 3 kJ/mol
Barrier: 379 ± 3 kJ/mol

Reactant: O=C(F)Cc1ccc(Cl)cc1
Product: Cl.O=C(F)Cc1cc#ccc1
Reaction energy: 336 ± 3 kJ/mol
Barrier: 437 ± 3 kJ/mol


Reactant: O=C(F)C[SiH3]
Product: C=C=O.F[SiH3]
Reaction energy: 0 ± 1 kJ/mol
Barrier: 133 ± 1 kJ/mol

Reactant: O=C(F)C[SiH3]
Product: C=C(F)O[SiH3]
Reaction energy: 14 ± 1 kJ/mol
Barrier: 164 ± 2 kJ/mol

Reactant: O=C(F)C[SiH3]
Product: F.O=C=C[SiH3]
Reaction energy: 98 ± 2 kJ/mol
Barrier: 233 ± 2 kJ/mol

Reactant: O=C(F)C[SiH3]
Product: O/C(F)=C\[SiH3]
Reaction energy: 87 ± 1 kJ/mol
Barrier: 300 ± 1 kJ/mol


Reactant: O=C(F)CC1CC1
Product: F.O=C=CC1CC1
Reaction energy: 133 ± 2 kJ/mol
Barrier: 253 ± 2 kJ/mol

Reactant: O=C(F)CC1CC1
Product: O/C(F)=C/C1CC1
Reaction energy: 105 ± 2 kJ/mol
Barrier: 328 ± 2 kJ/mol

Reactant: O=C(F)CC1CC1
Product: CC/C=C/C(=O)F
Reaction energy: -38 ± 2 kJ/mol
Barrier: 334 ± 2 kJ/mol

Reactant: O=C(F)CC1CC1
Product: C=CCCC(=O)F
Reaction energy: -25 ± 2 kJ/mol
Barrier: 335 ± 2 kJ/mol

Reactant: O=C(F)CC1CC1
Product: FCC1CC1.[C-]#[O+]
Reaction energy: 85 ± 2 kJ/mol
Barrier: 379 ± 2 kJ/mol

Reactant: O=C(F)CC1CC1
Product: OC1(F)CC12CC2
Reaction energy: 166 ± 2 kJ/mol
Barrier: 438 ± 3 kJ/mol

Reactant: O=C(F)CC1CC1
Product: O=C(CF)C1CC1
Reaction energy: 61 ± 2 kJ/mol
Barrier: 442 ± 2 kJ/mol


Reactant: N#CCC(=O)F
Product: F.N#CC=C=O
Reaction energy: 111 ± 2 kJ/mol
Barrier: 259 ± 2 kJ/mol

Reactant: N#CCC(=O)F
Product: N#C/C=C(/O)F
Reaction energy: 70 ± 2 kJ/mol
Barrier: 299 ± 2 kJ/mol

Reactant: N#CCC(=O)F
Product: N#C/C=C(\O)F
Reaction energy: 60 ± 2 kJ/mol
Barrier: 311 ± 2 kJ/mol

Reactant: N#CCC(=O)F
Product: C=C=O.N#CF
Reaction energy: 240 ± 2 kJ/mol
Barrier: 341 ± 2 kJ/mol

Reactant: N#CCC(=O)F
Product: N=C=CC(=O)F
Reaction energy: 71 ± 2 kJ/mol
Barrier: 344 ± 2 kJ/mol

Reactant: N#CCC(=O)F
Product: C=C=NC(=O)F
Reaction energy: 109 ± 2 kJ/mol
Barrier: 363 ± 2 kJ/mol

Reactant: N#CCC(=O)F
Product: N#CCF.[C-]#[O+]
Reaction energy: 90 ± 2 kJ/mol
Barrier: 416 ± 2 kJ/mol


Reactant: C=CC=C.CS(=O)CC(=O)F
Product: C=CCCO/C(F)=C\S(C)=O
Reaction energy: 44 ± 3 kJ/mol
Barrier: 196 ± 3 kJ/mol

Reactant: C=CC=C.CS(=O)CC(=O)F
Product: C=CC(C)O[S+](C)/C=C(/[O-])F
Reaction energy: -1 ± 3 kJ/mol
Barrier: 196 ± 3 kJ/mol

Reactant: C=CC=C.CS(=O)CC(=O)F
Product: C=CCCO[S+](C)/C=C(/[O-])F
Reaction energy: 7 ± 3 kJ/mol
Barrier: 219 ± 3 kJ/mol

Reactant: C=CC=C.CS(=O)CC(=O)F
Product: C=CC(C)O[S+]([CH2-])CC(=O)F
Reaction energy: 62 ± 3 kJ/mol
Barrier: 255 ± 3 kJ/mol

Reactant: C=CC=C.CS(=O)CC(=O)F
Product: C=CCCO[S+]([CH2-])CC(=O)F
Reaction energy: 65 ± 3 kJ/mol
Barrier: 273 ± 3 kJ/mol


Reactant: C=CC=C.O=C(F)COC(F)(F)F
Product: FC(F)(F)OCC1(F)CC=CCO1
Reaction energy: -85 ± 4 kJ/mol
Barrier: 118 ± 4 kJ/mol

Reactant: C=CC=C.O=C(F)COC(F)(F)F
Product: C=CC(C)O/C(F)=C\OC(F)(F)F
Reaction energy: 42 ± 4 kJ/mol
Barrier: 173 ± 4 kJ/mol

Reactant: C=CC=C.O=C(F)COC(F)(F)F
Product: C=CC(F)CC(=O)COC(F)(F)F
Reaction energy: -43 ± 4 kJ/mol
Barrier: 180 ± 4 kJ/mol

Reactant: C=CC=C.O=C(F)COC(F)(F)F
Product: C=CC(C)O/C(F)=C/OC(F)(F)F
Reaction energy: 44 ± 4 kJ/mol
Barrier: 182 ± 4 kJ/mol

Reactant: C=CC=C.O=C(F)COC(F)(F)F
Product: C=C=CCC(O)(F)COC(F)(F)F
Reaction energy: 4 ± 4 kJ/mol
Barrier: 184 ± 4 kJ/mol

Reactant: C=CC=C.O=C(F)COC(F)(F)F
Product: C=CC(CF)C(=O)COC(F)(F)F
Reaction energy: -29 ± 4 kJ/mol
Barrier: 218 ± 4 kJ/mol


Reactant: C=CC=C.O=C(F)Cc1cccs1
Product: O=C(F)C[C@]12CC=CC[C@H]1C=CS2
Reaction energy: -90 ± 4 kJ/mol
Barrier: 128 ± 4 kJ/mol

Reactant: C=CC=C.O=C(F)Cc1cccs1
Product: C=C[C@H]1C[C@@]2(CC(=O)F)C=C[C@@H]1S2
Reaction energy: -22 ± 4 kJ/mol
Barrier: 133 ± 4 kJ/mol


Reactant: C=CC=C.O=C(F)CC(F)(F)F
Product: FC(F)(F)CC1(F)CC=CCO1
Reaction energy: -76 ± 4 kJ/mol
Barrier: 134 ± 4 kJ/mol

Reactant: C=CC=C.O=C(F)CC(F)(F)F
Product: C=C=CCC(O)(F)CC(F)(F)F
Reaction energy: 12 ± 4 kJ/mol
Barrier: 197 ± 4 kJ/mol

Reactant: C=CC=C.O=C(F)CC(F)(F)F
Product: C/C=C\CC(C(=O)F)C(F)(F)F
Reaction energy: -92 ± 4 kJ/mol
Barrier: 210 ± 4 kJ/mol

Reactant: C=CC=C.O=C(F)CC(F)(F)F
Product: C=C[C@H]1C[C@@](F)(CC(F)(F)F)O1
Reaction energy: 2 ± 4 kJ/mol
Barrier: 235 ± 4 kJ/mol

Reactant: C=CC=C.O=C(F)CC(F)(F)F
Product: C=C=CCOC(F)CC(F)(F)F
Reaction energy: 69 ± 4 kJ/mol
Barrier: 252 ± 4 kJ/mol

Reactant: C=CC=C.O=C(F)CC(F)(F)F
Product: C=C/C=C\C(O)(F)CC(F)(F)F
Reaction energy: -28 ± 4 kJ/mol
Barrier: 253 ± 4 kJ/mol

Reactant: C=CC=C.O=C(F)CC(F)(F)F
Product: C=CC(=C)C(O)(F)CC(F)(F)F
Reaction energy: -29 ± 4 kJ/mol
Barrier: 338 ± 4 kJ/mol


Reactant: C=CC=C.O=C(F)CO
Product: C=CC1CC(=O)CO1.F
Reaction energy: -19 ± 3 kJ/mol
Barrier: 173 ± 3 kJ/mol

Reactant: C=CC=C.O=C(F)CO
Product: C=CC(F)CC(=O)CO
Reaction energy: -44 ± 3 kJ/mol
Barrier: 191 ± 3 kJ/mol

Reactant: C=CC=C.O=C(F)CO
Product: C=CC(C)OCC(=O)F
Reaction energy: -60 ± 3 kJ/mol
Barrier: 213 ± 3 kJ/mol

Reactant: C=CC=C.O=C(F)CO
Product: C=C[C@H]1CO[C@]1(F)CO
Reaction energy: 19 ± 3 kJ/mol
Barrier: 252 ± 3 kJ/mol

Reactant: C=CC=C.O=C(F)CO
Product: C/C=C/COCC(=O)F
Reaction energy: -50 ± 3 kJ/mol
Barrier: 290 ± 3 kJ/mol


Reactant: C=CC=C.O=C(F)Cc1ccncc1
Product: O=C(F)CC1=CC2CC=CCN2C=C1
Reaction energy: -34 ± 4 kJ/mol
Barrier: 146 ± 4 kJ/mol

Reactant: C=CC=C.O=C(F)Cc1ccncc1
Product: C=CCCC1C=NC=C/C1=C/C(=O)F
Reaction energy: 12 ± 4 kJ/mol
Barrier: 174 ± 4 kJ/mol


Reactant: C=CC=C.CSCC(=O)F
Product: CSCC1(F)CC=CCO1
Reaction energy: -73 ± 3 kJ/mol
Barrier: 132 ± 3 kJ/mol

Reactant: C=CC=C.CSCC(=O)F
Product: C/C=C\CC(SC)C(=O)F
Reaction energy: -98 ± 3 kJ/mol
Barrier: 177 ± 9 kJ/mol

Reactant: C=CC=C.CSCC(=O)F
Product: C=CC(C)[S+]([CH2-])CC(=O)F
Reaction energy: 128 ± 3 kJ/mol
Barrier: 198 ± 3 kJ/mol

Reactant: C=CC=C.CSCC(=O)F
Product: C=CC(F)CC(=O)CSC
Reaction energy: -43 ± 3 kJ/mol
Barrier: 212 ± 3 kJ/mol

Reactant: C=CC=C.CSCC(=O)F
Product: C=CC(CF)C(=O)CSC
Reaction energy: -25 ± 3 kJ/mol
Barrier: 220 ± 3 kJ/mol

Reactant: C=CC=C.CSCC(=O)F
Product: C=C=CCOC(F)CSC
Reaction energy: 82 ± 3 kJ/mol
Barrier: 270 ± 3 kJ/mol


Reactant: C=CC=C.COCCC(=O)F
Product: C=C=CCC(O)(F)CCOC
Reaction energy: 21 ± 3 kJ/mol
Barrier: 225 ± 3 kJ/mol

Reactant: C=CC=C.COCCC(=O)F
Product: C/C=C\CCOCCC(=O)F
Reaction energy: -97 ± 3 kJ/mol
Barrier: 239 ± 9 kJ/mol